Calculated barriers (electronic energies, gas phase; relative to separate molecules; closed-shell steps only)

BrC1(Br)OCS1.C=C(F)C(=C)Br
- C/C(F)=C(/Br)CC1OC(Br)(Br)S1: Ea = 203 ± 9 kJ/mol  (addition)
- C/C(Br)=C(/F)CC1OC(Br)(Br)S1: Ea = 210 ± 9 kJ/mol  (addition)

C=C=C(O)C#C[C@@H]1C[C@H]1CO
- C#CC(O)=C=C[C@@H]1C[C@H]1CO: Ea = 241 ± 2 kJ/mol  ([1,5] hydrogen shift)
- C=CC(O)=C=C=C1CC1CO: Ea = 262 ± 2 kJ/mol  ([1,5] hydrogen shift)

C=CCC(O)(O)OC
- C=CCC(=O)O.CO: Ea = 157 ± 1 kJ/mol  (loss of methanol)
- C=CCC(=O)OC.O: Ea = 178 ± 1 kJ/mol  (loss of water)
- C=CC.COC(=O)O: Ea = 185 ± 1 kJ/mol  (loss of propene)

N[C@@H]1[C@@H]2C(=O)N12
- N/C=C/N=C=O: Ea = 34 ± 2 kJ/mol

CCC(C)NOC(=O)CS
- CCC(C)=N.O=C(O)CS: Ea = 185 ± 3 kJ/mol
- CC/C=N/C.O=C(O)CS: Ea = 219 ± 3 kJ/mol
- CCC(C)NO/C(O)=C/S: Ea = 305 ± 3 kJ/mol  ([1,3] hydrogen shift)
- CCC(C)NO.O=C=CS: Ea = 313 ± 3 kJ/mol
- C/C=N\OC(=O)CS.CC: Ea = 412 ± 3 kJ/mol  (loss of ethane)

CC(C)(C)N(O)C(=O)Br
- C=C(C)C.O/N=C(/O)Br: Ea = 207 ± 3 kJ/mol
- Br.CC(C)(C)N=O.[C-]#[O+]: Ea = 215 ± 3 kJ/mol
- C=C(C)C.O/N=C(\O)Br: Ea = 224 ± 3 kJ/mol
- C=C(C)C.O=C(Br)NO: Ea = 242 ± 3 kJ/mol
- CC(C)(C)O/C(Br)=N/O: Ea = 267 ± 3 kJ/mol  ([1,3] shift of a group)
- CC(C)(C)N=C=O.OBr: Ea = 269 ± 9 kJ/mol
- CC(C)(C)C(=O)N(O)Br: Ea = 340 ± 3 kJ/mol